Isomers, calculated energies in kcal/mol (gas phase, electronic energies; best shapes found; machine-learned potential, ±0.7 kcal/mol)

N#C/C=C(\C=C=O)CCCl  0
N=C=CC(=C=C=O)CCCl  38
N=C=C[C@@]1(C=C=O)C[C@H]1Cl  42